Lowest calculated barriers found (gas phase, electronic energies; products apart; closed-shell steps only; machine-learned potential)

Reactant: CC[C@H](CO)[C@@]1(S)C[C@H]1C
Product: CCC(CO)C(=S)C(C)C
Reaction energy: -0.44 ± 0.03 eV
Barrier: 2.57 ± 0.03 eV

Reactant: CC[C@H](CO)[C@@]1(S)C[C@H]1C
Product: CCCC(=S)C(CC)CO
Reaction energy: -0.41 ± 0.03 eV
Barrier: 2.64 ± 0.03 eV

Reactant: CC[C@H](CO)[C@@]1(S)C[C@H]1C
Product: C=C(CC)[C@@]1(S)C[C@H]1C.O
Reaction energy: +0.43 ± 0.03 eV
Barrier: 3.13 ± 0.03 eV

Reactant: CC[C@H](CO)[C@@]1(S)C[C@H]1C
Product: CC/C(CO)=C(\S)C(C)C
Reaction energy: -0.25 ± 0.03 eV
Barrier: 3.19 ± 0.09 eV

Reactant: CC[C@H](CO)[C@@]1(S)C[C@H]1C
Product: CC1CC1=S.CCCCO
Reaction energy: +1.43 ± 0.03 eV
Barrier: 3.67 ± 0.03 eV